Lowest calculated barriers found (gas phase, no zero-point energy; ±0.8 kcal/mol)

Start: CC(=O)SC(C)(N)C(C)=C=O

| product | barrier (kcal/mol) | reaction energy (kcal/mol) | kind |
|---|---|---|---|
| CC(=S)OC(=O)/C(C)=C(\C)N | 17.3 | -7.9 | [3,3] sigmatropic shift |
| C=C1OC(=O)[C@H](C)[C@@](C)(N)S1 | 57.3 | -8.0 |  |